Calculated barriers (gas phase, no zero-point energy; closed-shell steps only)

reaction, barrier (kcal/mol)
O=C1CN(OC=S)C1=O >> O=CSN1CC(=O)C1=O  27.5 ± 0.6
O=C1CN(OC=S)C1=O >> O=C=CN=C=O.O=CS  34.8 ± 0.8
O=C1CN(OC=S)C1=O >> O=C1C=NC1=O.O=CS  36.7 ± 0.6
O=C1CN(OC=S)C1=O >> O=CSOC1=NCC1=O  38.0 ± 2.1
O=C1CN(OC=S)C1=O >> C=NC(=O)C(=O)SC=O  42.9 ± 0.6
O=C1CN(OC=S)C1=O >> O=C1CN=C1O.[C]1OS1  59.6 ± 0.6
C=C(CCl)CCC=O >> OC1CC/C(=C\Cl)C1  46.0 ± 0.6
C=C(CCl)CCC=O >> C=COCC(=C)CCl  49.7 ± 0.6
C=C(CCl)CCC=O >> Cl/C=C1\CCCOC1  60.9 ± 0.6
C=C(CCl)CCC=O >> CC1(CCl)CC=CO1  63.5 ± 0.6
C=C(CCl)CCC=O >> O=C1CCC(CCl)C1  65.3 ± 0.6
C=C(CCl)CCC=O >> ClCC1CC=COC1  67.6 ± 0.6
C=C(CCl)CCC=O >> C=C(CCl)C/C=C/O  70.3 ± 0.6
C=C(CCl)CCC=O >> OC1C=C(CCl)CC1  78.2 ± 0.6
C=C(CCl)CCC=O >> C=C1CC[C@H](O)[C@@H]1Cl  79.6 ± 0.6
CCC1=CN(C)OC1F >> CCC1=CON(C)C1F  36.1 ± 0.6
CCC1=CN(C)OC1F >> CCC(/C=N\C)C(=O)F  49.4 ± 2.1
CCC1=CN(C)OC1F >> CCC(F)(C=O)/C=N/C  50.5 ± 2.1
CCC1=CN(C)OC1F >> C=N/C=C(/CC)C(O)F  58.8 ± 0.6
CCC1=CN(C)OC1F >> CCC=C=NC.O=CF  59.8 ± 0.6
CCC(CC)=NOCN >> C=N.CCC(CC)N=O  60.8 ± 0.6
CCC(CC)=NOCN >> CCC1(CC)NCON1  69.6 ± 0.7
CCC(CC)=NOCN >> C/C=C(/CC)N=O.CN  70.0 ± 0.7
C[C@]1(F)O[C@@H](F)CB[C@@H]1Cl >> C[C@]1(F)[O+]=C(F)C[BH2-][C@@H]1Cl  31.1 ± 0.7
C[C@]1(F)O[C@@H](F)CB[C@@H]1Cl >> C[C@@]1(F)CB(Cl)C[C@H](F)O1  32.9 ± 0.7
C[C@]1(F)O[C@@H](F)CB[C@@H]1Cl >> C[C@]1(F)OC=CB[C@@H]1Cl.F  47.7 ± 0.7
C[C@]1(F)O[C@@H](F)CB[C@@H]1Cl >> CC1=C(Cl)BCC(F)O1.F  49.1 ± 0.7
C[C@]1(F)O[C@@H](F)CB[C@@H]1Cl >> C[C@@](O)(F)[C@@H](Cl)B/C=C\F  68.0 ± 0.7
C[C@]1(F)O[C@@H](F)CB[C@@H]1Cl >> C=C(F)[C@@H](Cl)BC[C@@H](O)F  77.3 ± 0.7
O[C@H](Cl)[C@@H]1N=C(Br)C[C@H]1Cl >> Cl.O=C[C@@H]1N=C(Br)C[C@H]1Cl  38.3 ± 0.7
O[C@H](Cl)[C@@H]1N=C(Br)C[C@H]1Cl >> Cl[C@H]1C=N[C@@H](Br)C1.O=CCl  58.0 ± 0.7